Calculated reactions (electronic energies, gas phase; relative to separate molecules; closed-shell steps only)

Reactions of NC(=O)[C@H]1C[C@@H]1[C@@H]1CO1

| product | barrier (kcal/mol) |
|---|---|
| N=C(O)[C@H]1C[C@@H]1[C@@H]1CO1 | 45.6 ± 0.6 |
| N/C(O)=C1\C[C@@H]1[C@@H]1CO1 | 71.8 ± 0.6 |
| NC(=O)C1C/C1=C/CO | 73.2 ± 0.6 |
| N/C(O)=C\C/C=C1/CO1 | 85.0 ± 0.6 |

---

Reactions of CC1N=C1CBr.NC(=O)CCS

| product | barrier (kcal/mol) |
|---|---|
| C[C@H]1N[C@]1(CBr)O/C(N)=C\CS | 36.1 ± 0.9 |
| C/C=C(\CBr)NSCCC(N)=O | 40.7 ± 0.8 |
| C=C1N=C1C.[Br-].[NH2+]=C(O)CCS | 53.4 ± 2.2 |
| CC1=N[C@]1(CBr)[C@@](N)(O)CCS | 56.4 ± 0.8 |

---

Reactions of CCC(N)c1ccc(N)cc1

| product | barrier (kcal/mol) |
|---|---|
| CC[C@H](N)C1=C[C@H]2N[C@H]2C=C1 | 89.7 ± 2.2 |
| NC1=C[C@H]2CC[C@@H](N)C2=CC1 | 96.3 ± 0.8 |

---

Reactions of CCC(S)C1=CCO1

| product | barrier (kcal/mol) |
|---|---|
| C=CC(=O)C(S)CC | 27.2 ± 0.6 |
| CC[C@H]1S[C@@]12CCO2 | 43.3 ± 0.6 |
| CCC1S/C1=C\CO | 54.1 ± 0.6 |
| CCC(S)=C=CCO | 80.0 ± 0.6 |